[4+2] cycloaddition, calculated (gas phase, no zero-point energy; relative to separate molecules; ±0.8 kcal/mol)

(barrier, reaction energy; kcal/mol)
N=C=C=CN=N.NC1=CCP1N>>N=C=C1C=NN[C@@]2(N)[C@@H]1CP2N  7.2  -63.0
O=C(Br)P1CN1.S=C/C(Br)=C\Cl>>Cl[C@@H]1O[C@@](Br)(P2CN2)SC=C1Br  17.4  -14.9
BC(=C)C1=CC1.CCC(Cl)C=N>>BC1=C2C[C@@H]2N[C@@H]([C@H](Cl)CC)C1  21.1  -35.9
C=C(F)CNN.C=CC#COO>>NNCC1(F)CC=C=C(OO)C1  23.2  -34.7
OC/C(O)=C/S.S=CC#CSS>>OC[C@@]1(O)C(SS)=C=CS[C@@H]1S  25.6  -19.5
FC1=CPC1.N/C=N\C=O>>N[C@@H]1N=CO[C@]2(F)CP[C@H]12  28.8  -22.5
O=C(Br)P1CN1.S=C/C(Br)=C\Cl>>Cl[C@@H]1C(Br)=CSO[C@@]1(Br)P1CN1  29.4  -5.8
C=C1CCC1=N.C=CCN=N>>N=NCC1CCC2=C(CC2)N1  29.7  -35.1
BrC1C=NC1.C=C1C=C(C)N1>>C[C@@]12C=C(CN3C[C@@H](Br)[C@@H]31)N2  30.0  +2.0
FC1=CPC1.N/C=N\C=O>>N[C@@H]1N=CO[C@H]2PC[C@@]12F  35.5  -14.4
FC1=CPC1.N/C=N\C=O>>N[C@@H]1N=CO[C@@H]2PC[C@]12F  36.2  -12.1
FC1=CC(Cl)O1.N#C/N=C(\Cl)Br>>F[C@@]12O[C@@H](Cl)[C@@H]1N=C=N[C@@]2(Cl)Br  39.9  -5.6